Computed reactions and their energies (gas phase, electronic energies; ±0.6 kcal/mol)

C/C([OH:1])=[C:2]1\CCC1[CH:3]=[S:4]>>CC(=[O:1])[C@@:2]12CC[C@@H]1[C@H:3]2[SH:4]
broken O1-H5; formed C2-C3, S4-H5
energy change 0 kcal/mol

C/C([OH:1])=[C:2]1\CC[CH:3]1C=[S:4]>>CC(=[O:1])[CH:2]1CC/[C:3]1=C/[SH:4]
broken O1-H5, C3-H6; formed C2-H6, S4-H5
energy change -9 kcal/mol

C/C([OH:1])=[C:2]1\CCC1[CH:3]=[S:4]>>CC(=[O:1])[C@@:2]12CC[C@@H]1[CH2:3][S:4]2
broken O1-H5; formed C2-S4, C3-H5
energy change -11 kcal/mol

C/C(=C1/C([CH:3]=[S:4])C[CH2:2]1)[OH:1]>>CC(C1=[CH:2]CC1[CH2:3][SH:4])=[O:1]
broken O1-H5, C2-H6; formed C3-H6, S4-H5
energy change -7 kcal/mol